Computed activation energies (gas phase, no zero-point energy; closed-shell steps only; machine-learned potential)

Reactions of C=C(S)C(C)(P)CCC

| product | barrier (kJ/mol) | kind |
|---|---|---|
| CCCC(C)(P)C(C)=S | 213 ± 3 | [1,3] hydrogen shift |
| CCC[C@@]1(C)P[C@]1(C)S | 220 ± 9 |  |
| C/C(P)=C(/C)S.C=CC | 224 ± 3 | loss of propene |
| CCC[C@@](C)(P)[C@@H]1CS1 | 242 ± 9 |  |
| CCC[C@@]1(C)PC[C@H]1S | 275 ± 9 |  |

Reactions of C=C1NC=CC1(C)C

| product | barrier (kJ/mol) | kind |
|---|---|---|
| C=C1N[C]CC1(C)C | 254 ± 2 | [1,2] hydrogen shift |
| CC1=NC=CC1(C)C | 277 ± 2 | [1,3] hydrogen shift |
| C=[C-]/[NH+]=C/C=C(C)C | 383 ± 9 | ring opening |

Reactions of CC(C#CN=O)ON

| product | barrier (kJ/mol) | kind |
|---|---|---|
| CC=C=CN=O.N=O | 171 ± 3 |  |
| CC=C=C=N[O-].[NH2+]=O | 171 ± 9 | dissociation |
| NOC1CC1=C=NO | 283 ± 2 |  |